Computed activation energies (gas phase, no zero-point energy; relative to separate molecules; closed-shell steps only; ±3 kJ/mol)

# C1=CN2NN12.N[C@]12CO[C@H]1C2
→ C1=C[NH+]2[N-]N12.N[C@]12CO[C@H]1C2: activation energy 177 kJ/mol

# CC#C[C@H]1NO[C@@H]1C
→ C=CONC=C=CC: activation energy 299 kJ/mol